Calculated reaction energies (gas phase, no zero-point energy; products apart; from a machine-learned potential, ±0.6 kcal/mol)

CC(=O)CC(/C=C(/O)[O:2][C:3](C)=O)=[O:1] → CC(=O)C/C(=C/C(O)=[O:2])[O:1][C:3](C)=O ([1,5] shift of a group): broken O2–C3; formed O1–C3; ΔE = -11.7 kcal/mol

CC(=O)CC(/C=[C:2](/O)O[C:3](C)=[O:4])=[O:1] → CC(=O)CC1=C[C@@:2]2(O)O[C@@:3](C)([O:1]1)[O:4]2 (rearrangement): formed O1–C3, C2–O4; ΔE = 19.3 kcal/mol

CC(=O)O/C(O)=C\C(=O)[CH2:1]C(C)=[O:2] → CC(=O)O/C(O)=C\C(=O)/[CH:1]=C(/C)[OH:2] ([1,3] hydrogen shift): broken C1–H3; formed O2–H3; ΔE = -3.2 kcal/mol

---

CC#C/C(=C/C(CC1CO1)=[O:1])[OH:2] → CC#CC(/C=C(/CC1CO1)[OH:1])=[O:2] ([1,5] hydrogen shift): broken O2–H3; formed O1–H3; ΔE = 0.2 kcal/mol

CC#C/C(O)=C/C(=O)C[CH:1]1[CH2:2][O:3]1 → CC#C/C(O)=C/C(=O)C[C:1]([CH3:2])=[O:3] (rearrangement): broken C1–H4, C2–O3; formed C2–H4; ΔE = -28.4 kcal/mol

C[C:3]#[C:2]/C(=C/C(=O)CC1CO1)[OH:1] → C/[CH:3]=[C:2]1\C(=C\C(=O)CC2CO2)[O:1]1 (rearrangement): broken O1–H4; formed O1–C2, C3–H4; ΔE = 29.2 kcal/mol

C[C:3]#C/C(O)=[CH:2]/C(=O)[CH2:1]C1CO1 → C[CH:3]=C=C(O)[C@H:2]1C(=O)[C@H:1]1[C@H]1CO1 (rearrangement): broken C1–H4; formed C1–C2, C3–H4; ΔE = 41.1 kcal/mol

CC#C/[C:3](O)=C/[C:2](=O)[CH2:1][CH:4]1CO1 → C1O[C:4]1=[CH2:1].CC#C[CH:3](O)C=[C:2]=O (fragmentation): broken C1–C2, C4–H5; formed C3–H5; ΔE = 54.4 kcal/mol

---

C[O:3]/[C:1](=C/C(=O)CC(N)=O)[OH:2] → C[OH:3].NC(=O)CC(=O)C=[C:1]=[O:2] (loss of methanol): broken C1–O3, O2–H4; formed O3–H4; ΔE = 16.9 kcal/mol

---

NC(=O)CC(/C=C(/CCl)[OH:2])=[O:1] → NC(=O)C/C(=C/C(CCl)=[O:2])[OH:1] ([1,5] hydrogen shift): broken O2–H3; formed O1–H3; ΔE = -0.2 kcal/mol

NC(CC(=O)/C=C(/CCl)[OH:1])=[O:2] → [NH2+]=C(CC(=O)/C=C(/CCl)[O-:1])[OH:2] ([1,7] hydrogen shift): broken O1–H3; formed O2–H3; ΔE = 32.0 kcal/mol

NC([CH2:1]C(=O)/C=C(\O)CCl)=[O:2] → N/C(=[CH:1]\C(=O)/C=C(\O)CCl)[OH:2] ([1,3] hydrogen shift): broken C1–H3; formed O2–H3; ΔE = 8.1 kcal/mol

NC(=O)CC(=O)/[CH:1]=C(/CCl)[OH:2] → NC(=O)CC(=O)[CH2:1]C(CCl)=[O:2] ([1,3] hydrogen shift): broken O2–H3; formed C1–H3; ΔE = 4.4 kcal/mol

NC(=O)CC(=[O:1])/[CH:2]=C(\O)CCl → NC(=O)CC([OH:1])=[C:2]=C(O)CCl ([1,3] hydrogen shift): broken C2–H3; formed O1–H3; ΔE = 35.7 kcal/mol

O=C(CC([NH2:3])=[O:4])/[CH:1]=[C:2](\O)CCl → O=C1CC(=[NH:3])[O:4][C:2](O)(CCl)[CH2:1]1 (rearrangement): broken N3–H5; formed C1–H5, C2–O4; ΔE = 11.3 kcal/mol